Computed reactions, easiest found (gas phase, no zero-point energy; reactants and products apart; from a machine-learned potential)

Reactions of C=NC(=O)NBr.O=C1C=C1CO

| product | barrier (kcal/mol) | reaction energy (kcal/mol) |
|---|---|---|
| OCC1=CC12OCN=C(NBr)O2 | 12.5 ± 0.8 | -6.3 ± 0.8 |


Reactions of C1=CCC=C1.O=C/C=C\O

| product | barrier (kcal/mol) | reaction energy (kcal/mol) |
|---|---|---|
| O=C[C@H]1[C@@H](O)[C@@H]2C=C[C@H]1C2 | 11.1 ± 0.4 | -23.4 ± 0.4 |
| O=CCC(O)C1C=CC=C1 | 23.9 ± 0.4 | -20.7 ± 0.4 |
| O=C(/C=C\O)C1C=CCC1 | 28.5 ± 0.4 | -34.8 ± 0.4 |


Reactions of C#[N+][O-].O=C/C=C\O

| product | barrier (kcal/mol) | reaction energy (kcal/mol) |
|---|---|---|
| O=C/C=C/O.[C-]#[N+]O | 12.7 ± 0.6 | 11.9 ± 0.6 |
| O=C[C@H]1C=NO[C@H]1O | 13.5 ± 0.6 | -44.2 ± 0.6 |
| O/C=C\C1OC=NO1 | 13.7 ± 0.6 | -35.3 ± 0.6 |
| O=CC(C=O)/C=N\O | 16.5 ± 0.6 | -35.9 ± 0.6 |
| O=C/C=C\O/C=N\O | 31.4 ± 0.6 | -23.9 ± 0.6 |
| O=C/C=C\O/N=C\O | 48.8 ± 0.6 | -34.5 ± 0.6 |